Isomers by computed energy, kJ/mol (electronic energies, gas phase; best shapes found)

CC1(C)N=C/C(=N/O)P1 < CC(C)=N/C=C(\P)N=O < CC1(C)N=CC1(P)N=O < CC(C)=[N+]=CC(=P)N[O-]
0, 127 ± 3, 189 ± 3, 223 ± 9

CC(=N)CCO < C/C(N)=C/CO < C[C@@H](N)[C@@H]1CO1
0, 19 ± 2, 90 ± 2

FC1C=NCC1 < F[C@@H]1[C@@H]2CCN12 < FN1C=CCC1
0, 159 ± 2, 195 ± 2

BCSN(C)NC(C)=N < BCSN(C)NC(=C)N < BCSN(C)[N-]C(=C)[NH3+] < BCSN(C)[NH2+]C(=C)[NH-]
0, 39 ± 3, 202 ± 3, 218 ± 3